Calculated reactions and barriers (gas phase, electronic energies; products apart; from a machine-learned potential, ±2 kJ/mol)

C[C@@H]1OCCC=[CH:1][C@:2]12C[S:3]2>>CC1OCCC=[C:1]=[C:2]1C[SH:3]
broken C1–H4, C2–S3; formed S3–H4
barrier 195 kJ/mol, energy change 111 kJ/mol

C/C=C/N(C#[CH:1])C=[CH2:2]>>C/C=C/[N+]1=C[CH2:2][CH:1]=[C-]1
formed C1–C2
barrier 168 kJ/mol, energy change 43 kJ/mol

C=CN([C:2]#[CH:1])/[CH:3]=C/[CH3:4]>>C=CN1[C:2](=[CH2:1])[CH:3]1C=[CH2:4]
broken C4–H5; formed C1–H5, C2–C3
barrier 257 kJ/mol, energy change 14 kJ/mol

C/C=C/[N:2](C#[CH:1])[CH:3]=[CH2:4]>>C/C=C/[N:2]=C=[CH2:1].[CH:3]#[CH:4]
broken N2–C3, C4–H5; formed C1–H5
barrier 272 kJ/mol, energy change 97 kJ/mol

C#C[N:1](/C=[CH:4]/C)[CH:2]=[CH2:3]>>C#C/[N:1]=C/[CH2:4]C.[CH:2]#[CH:3]
broken N1–C2, C3–H5; formed C4–H5
barrier 297 kJ/mol, energy change 145 kJ/mol